Calculated relative energies of isomers, kcal/mol (electronic energies, gas phase; best shapes found; ±0.6 kcal/mol)

| isomer | energy |
|---|---|
| C[C@H](S)C[C@H](C)Cl | 0.0 |
| C[C@H](Cl)[C@H](C)CS | 2.2 |
| CC(S)CCCCl | 3.0 |

| isomer | energy |
|---|---|
| CC(O)C(=N)C=C=N | 0.0 |
| CC1OC(N)=C=C1N | 9.4 |
| CC(O)C(N)=C=C=N | 13.6 |
| CC(O)/C([NH3+])=[C-]/C#N | 33.7 |

| isomer | energy |
|---|---|
| C[C@H]1NC[C@@](C)(O)[C@H]1Cl | 0.0 |
| CN[C@H](C)[C@H](Cl)C(C)=O | 5.9 |
| CNC(C)/C(Cl)=C(/C)O | 12.1 |

| isomer | energy |
|---|---|
| C=CCCN=[N+]=[N-] | 0.0 |
| C1CN2N=NCC12 | 2.3 |
| [N-]=[N+]=NCC1CC1 | 5.0 |
| C1CC2CN2N=N1 | 13.7 |